[1,3] shift of a group, calculated (gas phase, electronic energies; closed-shell steps only; machine-learned potential)

(reaction energy, barrier; kcal/mol)
- C=CC(C)(O)C(F)=C=O → C=C/C(C)=C(/F)C(=O)O: -38.1 ± 0.6, 35.8 ± 0.6
- C#CCC(=O)C(C)CBr → C=C=CC(=O)C(C)CBr: -4.3 ± 0.6, 63.3 ± 0.7
- CS[C@]1(N=O)[C@H]2O[C@H]21 → C[N+](=O)[C@@]1([S-])[C@H]2O[C@H]21: 13.1 ± 0.6, 54.1 ± 0.6
- C=CC(CN)[SiH2]F → NC/C=C/C[SiH2]F: -1.3 ± 0.5, 38.9 ± 0.5
- C=C(C(C)N=C=S)N(C)O → C/N=C(\CO)C(C)N=C=S: -31.6 ± 0.7, 52.1 ± 0.7
- C=N[C@H](C)/C(=N\O)[C@@H]([SiH3])[SiH2]C → C=NC(C)/C(=C/[SiH2]C)N(O)[SiH3]: 7.5 ± 0.8, 28.1 ± 0.8
- OP1CC2OC=C2S1 → OP1C[C@H]2O[C@@H]1C2=S: 9.6 ± 0.6, 28.4 ± 0.6
- C/C=C(/COS)SC → CC(C)C(=S)COS: -2.7 ± 0.6, 82.0 ± 2.1
- C[C@H]1C[C@H](N)C=C=N1 → C[C@H]1C[C@H](N)[C@@H]1C#N: -39.0 ± 0.6, 28.0 ± 2.1
- C=N[C@](S)(Br)[C@@H](Br)OC → COC(Br)/C(Br)=N/CS: -5.6 ± 0.6, 54.4 ± 2.1